Isomers by computed energy, kJ/mol (electronic energies, gas phase; best shapes found; from a machine-learned potential, ±2 kJ/mol)

FC[C@@H]1N[C@H]1C(F)F < FC[CH-]/[NH+]=C\C(F)F < FC[C@@H]1[NH2+][C@H]1[C-](F)F
0, 89, 287